Isomers, calculated energies in eV (electronic energies, gas phase; best shapes found; from a machine-learned potential, ±0.03 eV)

O=C1CCNN1C(F)(F)F < FC(F)(F)OC1=NNCC1 < FC(F)(F)OC1CCN=N1 < C/C=C(\N=N)OC(F)(F)F < FC(F)(F)OC1=[NH+][N-]CC1 < C=[NH+][N-]C(=C)OC(F)(F)F < FC(F)(F)OC1=CC[NH2+][N-]1
0.00, 0.38, 0.49, 1.22, 1.59, 1.90, 2.01